Lowest calculated barriers found (gas phase, no zero-point energy; products apart, ions in contact; closed-shell steps only)

product, barrier, reaction energy (kJ/mol)

C=C=NC(N)(Br)SCO
C=C=NC(=[NH2+])SCO.[Br-]	18 ± 3	3 ± 3
C=C=NC(N)(S)Br.C=O	229 ± 3	80 ± 3


C=C/C=N/C1=C=C(C)SC=N1
C=C/C=N/C(C#CC)=N/C=S	86 ± 3	2 ± 3
C=CC#N.CC1=C=C=NCS1	314 ± 3	154 ± 3


CC1=C(CF)C(=N)N(C)C1
CC1=C[NH+](C)C([NH-])=C1CF	300 ± 3	148 ± 3
CNC/C(C)=C(\C#N)CF	305 ± 3	61 ± 3
C=C1CN(C)C(N)=C1CF	427 ± 3	44 ± 3
C/C(=C\CF)CN(C)C#N	452 ± 3	88 ± 3


F[C@@H]1C[C@]1(F)N1NS1
F[C@@H]1C[C@]1(F)/N=[NH+]\[S-]	115 ± 9	-72 ± 2
N=S=N[C@@]1(F)C[C@H]1F	125 ± 9	-125 ± 2


CCS/N=N/C(C)CC
C=C.CCC(C)NN=S	219 ± 3	119 ± 3
C/C=N/NSCC.C=C	244 ± 3	124 ± 3
C=C.CCC(C)/N=N/S	287 ± 3	117 ± 3


C[C@@H](Br)O[C@@H](C)CO
CC(Br)CO.CC=O	253 ± 3	34 ± 2
C=CCO.CC(O)Br	278 ± 2	87 ± 2
C/C=C\O.CC(O)Br	296 ± 2	63 ± 2
C=C(C)OC(C)Br.O	321 ± 2	38 ± 2
C=O.CCOC(C)Br	400 ± 2	87 ± 2
CC[C@@H](O)O[C@@H](C)Br	431 ± 3	-33 ± 2


C=NC/C=C/N
C#N.C=CCN	196 ± 2	27 ± 2
C=CC(N)N=C	250 ± 9	4 ± 2
CN1CC1C=N	273 ± 2	48 ± 2
C=NCCC=N	275 ± 2	-8 ± 2
NC1CC=NC1	283 ± 2	-82 ± 2
C=CC=N.C=N	289 ± 2	68 ± 2
C#CN.C=NC	304 ± 2	172 ± 2


C=C(C)[C@@H]1[C@H](Cl)CC[C@]1(N)O
C=C(C)[C@H]1C(=O)CC[C@H]1Cl.N	184 ± 3	24 ± 3
C=C(C)[C@H]1C(=N)CC[C@H]1Cl.O	252 ± 3	43 ± 3
CC(C)=CC(Cl)CCC(=N)O	293 ± 9	-6 ± 3
C=C(C)CC(Cl)CCC(N)=O	299 ± 3	-47 ± 3


C1CN2OCC2N1
C1=NCCN1.C=O	156 ± 9	-123 ± 2
C=N[CH-][NH+]=C.C=O	262 ± 4	73 ± 2
C1O[C@@H]2CN[C@H]1N2	267 ± 2	-178 ± 2
C1=NCCNOC1	358 ± 2	-6 ± 2


CC(F)(Br)OCN
C=[NH2+].CC(=O)F.[Br-]	61 ± 2	15 ± 2
C=C(F)Br.NCO	367 ± 2	139 ± 2


ClCC1=C=CCC(Br)=N1
C=CC#CCCl.N#CBr	157 ± 3	29 ± 3
ClCC1=NC2(Br)CC=C12	219 ± 3	100 ± 3
ClCC1=NC(Br)CC#C1	236 ± 3	55 ± 3


CC1(S)C=CCC1=O
C[C@@]12C=CC[C@]1(O)S2	152 ± 2	38 ± 2
CC1=CC=CC1=O.S	209 ± 2	89 ± 2
C[C@@]12S[C@@H]1CCC2=O	236 ± 2	-26 ± 2
C/C=C\C1(C)SC1=O	289 ± 2	77 ± 2
CC1(S)C=CC=C1O	315 ± 2	40 ± 2
C=CCC(=O)C(C)=S	415 ± 2	76 ± 2